Calculated reaction energies (gas phase, no zero-point energy; reactants and products apart; closed-shell steps only; from a machine-learned potential)

Reactant: CC(Cl)=C=C=C(C)[SiH2]CN
Product: C=C=C=C=C(C)[SiH2]CN.Cl
Reaction energy: 115 ± 3 kJ/mol

Reactant: CC(Cl)=C=C=C(C)[SiH2]CN
Product: C=C(Cl)C#CC(C)[SiH2]CN
Reaction energy: -9 ± 3 kJ/mol

---

Reactant: N#CC(COC(F)(F)F)C(F)(F)F
Product: C=C(C#N)C(F)(F)F.OC(F)(F)F
Reaction energy: 50 ± 4 kJ/mol

Reactant: N#CC(COC(F)(F)F)C(F)(F)F
Product: F.N#CC(COC(F)(F)F)=C(F)F
Reaction energy: 113 ± 4 kJ/mol

Reactant: N#CC(COC(F)(F)F)C(F)(F)F
Product: N#CC(CF)C(F)(F)F.O=C(F)F
Reaction energy: 47 ± 4 kJ/mol

Reactant: N#CC(COC(F)(F)F)C(F)(F)F
Product: N=C=C(COC(F)(F)F)C(F)(F)F
Reaction energy: 90 ± 4 kJ/mol

Reactant: N#CC(COC(F)(F)F)C(F)(F)F
Product: N#CCC(OC(F)(F)F)C(F)(F)F
Reaction energy: -8 ± 4 kJ/mol

Reactant: N#CC(COC(F)(F)F)C(F)(F)F
Product: N#CC(F)(F)C(F)COC(F)(F)F
Reaction energy: 82 ± 4 kJ/mol

---

Reactant: C=C([C@H](C)CC)[C@H](C)/N=C\C
Product: C=CN1[C@@H](C)[C@@]1(C)[C@H](C)CC
Reaction energy: 47 ± 3 kJ/mol

Reactant: C=C([C@H](C)CC)[C@H](C)/N=C\C
Product: C=C/N=C/C.C=CC(C)CC
Reaction energy: 82 ± 3 kJ/mol

Reactant: C=C([C@H](C)CC)[C@H](C)/N=C\C
Product: CC/C(C)=C1/C[C@@H](C)N[C@H]1C
Reaction energy: -68 ± 3 kJ/mol

Reactant: C=C([C@H](C)CC)[C@H](C)/N=C\C
Product: C=C([C-](C)/[NH+]=C\C)C(C)CC
Reaction energy: 105 ± 3 kJ/mol

Reactant: C=C([C@H](C)CC)[C@H](C)/N=C\C
Product: CC[C@@H](C)[C@@]12C[C@H](C)N1[C@H]2C
Reaction energy: 50 ± 3 kJ/mol

---

Reactant: C=C[C@H]1CCC=C(N)[C@]1(C)Cl
Product: C=CC1CC=CC(N)=C1C.Cl
Reaction energy: 76 ± 3 kJ/mol

Reactant: C=C[C@H]1CCC=C(N)[C@]1(C)Cl
Product: C=C(Cl)/C(N)=C\CC/C=C\C
Reaction energy: 103 ± 3 kJ/mol

Reactant: C=C[C@H]1CCC=C(N)[C@]1(C)Cl
Product: C=C[C@H]1CCCC(=N)[C@]1(C)Cl
Reaction energy: -6 ± 3 kJ/mol

Reactant: C=C[C@H]1CCC=C(N)[C@]1(C)Cl
Product: C=C[C@@H](CCC=C=N)[C@@H](C)Cl
Reaction energy: 124 ± 3 kJ/mol

---

Reactant: N#C[C@H](Cc1ccncc1)[C@@H]1CO1
Product: N#C/C(=C\CO)Cc1ccncc1
Reaction energy: -50 ± 4 kJ/mol

Reactant: N#C[C@H](Cc1ccncc1)[C@@H]1CO1
Product: CC(=O)C(C#N)Cc1ccncc1
Reaction energy: -116 ± 4 kJ/mol

Reactant: N#C[C@H](Cc1ccncc1)[C@@H]1CO1
Product: N#CC(CC=O)Cc1ccncc1
Reaction energy: -94 ± 4 kJ/mol

---

Reactant: O=C(O)CCO[N+](=O)[O-].c1c[nH]cn1
Product: O=C(O)CCON1O[C@@H]2N=CN[C@@H]2O1
Reaction energy: 18 ± 4 kJ/mol

Reactant: O=C(O)CCO[N+](=O)[O-].c1c[nH]cn1
Product: O=NOCCC(=O)O.[O-][NH+]1C=CN=C1
Reaction energy: 261 ± 4 kJ/mol

---

Reactant: CC(C#N)C=O
Product: CC=C=N.[C-]#[O+]
Reaction energy: 101 ± 2 kJ/mol

Reactant: CC(C#N)C=O
Product: CC=C=NC=O
Reaction energy: 98 ± 2 kJ/mol

Reactant: CC(C#N)C=O
Product: C/C(C#N)=C\O
Reaction energy: 9 ± 2 kJ/mol

Reactant: CC(C#N)C=O
Product: C/C(C#N)=C/O
Reaction energy: 1 ± 2 kJ/mol

Reactant: CC(C#N)C=O
Product: CC1(C=O)C=N1
Reaction energy: 155 ± 2 kJ/mol

Reactant: CC(C#N)C=O
Product: CCC#N.[C-]#[O+]
Reaction energy: -14 ± 2 kJ/mol

Reactant: CC(C#N)C=O
Product: CC(=C=N)C=O
Reaction energy: 70 ± 2 kJ/mol

Reactant: CC(C#N)C=O
Product: C=CC#N.C=O
Reaction energy: 125 ± 2 kJ/mol

Reactant: CC(C#N)C=O
Product: CO/C=C/C#N
Reaction energy: 56 ± 2 kJ/mol

Reactant: CC(C#N)C=O
Product: N=C1CC1C=O
Reaction energy: 150 ± 2 kJ/mol

---

Reactant: C=C=C=C1C=C(C)C(C)C1=O
Product: C=C=CC(=C=O)/C=C(/C)C=C
Reaction energy: 81 ± 2 kJ/mol

---

Reactant: N#CC(CF)COc1ccccc1
Product: C=C(C#N)CF.O=C1C=CC=CC1
Reaction energy: 137 ± 4 kJ/mol

Reactant: N#CC(CF)COc1ccccc1
Product: C#N.FC/C=C/Oc1ccccc1
Reaction energy: 114 ± 4 kJ/mol

---

Reactant: CO[N+](=O)[O-].c1c[nH]cn1
Product: CON1O[C@@H]2N=CN[C@@H]2O1
Reaction energy: 23 ± 3 kJ/mol

Reactant: CO[N+](=O)[O-].c1c[nH]cn1
Product: CON1OC2NC=CN2O1
Reaction energy: 213 ± 3 kJ/mol

Reactant: CO[N+](=O)[O-].c1c[nH]cn1
Product: CON1C=CNC1[N+](=O)[O-]
Reaction energy: 97 ± 3 kJ/mol

---

Reactant: C=P.CO[N+](=O)[O-]
Product: CON1OCPO1
Reaction energy: -94 ± 2 kJ/mol

Reactant: C=P.CO[N+](=O)[O-]
Product: C=[PH]1ON(OC)O1
Reaction energy: -64 ± 2 kJ/mol

Reactant: C=P.CO[N+](=O)[O-]
Product: COPC[N+](=O)[O-]
Reaction energy: -239 ± 2 kJ/mol

---

Reactant: COCC(C#N)CCl
Product: C=C(C#N)COC.Cl
Reaction energy: 70 ± 2 kJ/mol

Reactant: COCC(C#N)CCl
Product: CC(C#N)COCCl
Reaction energy: -21 ± 2 kJ/mol

Reactant: COCC(C#N)CCl
Product: COCC(=C=N)CCl
Reaction energy: 104 ± 2 kJ/mol

Reactant: COCC(C#N)CCl
Product: C.N#CC(C=O)CCl
Reaction energy: 15 ± 2 kJ/mol

Reactant: COCC(C#N)CCl
Product: [C-]#[N+]CC(CCl)OC
Reaction energy: 89 ± 2 kJ/mol

Reactant: COCC(C#N)CCl
Product: C[C@H](Cl)[C@H](C#N)CO
Reaction energy: -48 ± 2 kJ/mol